Easiest reactions found, calculated (electronic energies, gas phase; products apart; closed-shell steps only; from a machine-learned potential)

reactant: CO[C@H]1[C@@H](Br)[C@@H]1NN
product: CO[C@H](C=N)[C@H](N)Br
barrier: 232 ± 9 kJ/mol
reaction energy: -182 ± 2 kJ/mol

reactant: CO[C@H]1[C@@H](Br)[C@@H]1NN
product: CO[C@@H]1[C-](N[NH3+])[C@@H]1Br
barrier: 289 ± 2 kJ/mol
reaction energy: +267 ± 2 kJ/mol

reactant: CO[C@H]1[C@@H](Br)[C@@H]1NN
product: Br.COC1C=C1NN
barrier: 315 ± 3 kJ/mol
reaction energy: +132 ± 2 kJ/mol

---

reactant: CCCC(N)(CC)N(C)[SiH3]
product: CC/C=C(/N)CC.CN[SiH3]
barrier: 248 ± 3 kJ/mol
reaction energy: +68 ± 3 kJ/mol

reactant: CCCC(N)(CC)N(C)[SiH3]
product: CC/C=C(\CC)N(C)[SiH3].N
barrier: 299 ± 3 kJ/mol
reaction energy: +52 ± 3 kJ/mol

reactant: CCCC(N)(CC)N(C)[SiH3]
product: CCC.CCC(=N)N(C)[SiH3]
barrier: 364 ± 3 kJ/mol
reaction energy: +30 ± 3 kJ/mol

reactant: CCCC(N)(CC)N(C)[SiH3]
product: C.C=CC(N)(CC)N(C)[SiH3]
barrier: 397 ± 9 kJ/mol
reaction energy: +81 ± 3 kJ/mol

reactant: CCCC(N)(CC)N(C)[SiH3]
product: CCCC(C)(N)CN(C)[SiH3]
barrier: 402 ± 3 kJ/mol
reaction energy: +6 ± 3 kJ/mol

---

reactant: C=C1OCCC(C)=C1C
product: C=C/C(C)=C(/C)C(=C)O
barrier: 309 ± 2 kJ/mol
reaction energy: +55 ± 2 kJ/mol

reactant: C=C1OCCC(C)=C1C
product: C=C1CCOC(C)=C1C
barrier: 341 ± 2 kJ/mol
reaction energy: -10 ± 2 kJ/mol

reactant: C=C1OCCC(C)=C1C
product: CC1=C2CC1(C)CCO2
barrier: 354 ± 2 kJ/mol
reaction energy: +270 ± 2 kJ/mol

reactant: C=C1OCCC(C)=C1C
product: C=C/C(C)=C(/C)CC=O
barrier: 427 ± 2 kJ/mol
reaction energy: +38 ± 2 kJ/mol

---

reactant: CCCC/C=C(\O)NCN
product: CCCC/C=C(\[O-])[NH2+]CN
barrier: 158 ± 3 kJ/mol
reaction energy: +77 ± 3 kJ/mol

reactant: CCCC/C=C(\O)NCN
product: C=N.CCCCCC(=N)O
barrier: 165 ± 3 kJ/mol
reaction energy: +27 ± 3 kJ/mol

reactant: CCCC/C=C(\O)NCN
product: C=N/C(O)=C/CCCC.N
barrier: 226 ± 3 kJ/mol
reaction energy: +59 ± 3 kJ/mol

reactant: CCCC/C=C(\O)NCN
product: C=CC(=O)NCN.CCC
barrier: 246 ± 3 kJ/mol
reaction energy: -6 ± 3 kJ/mol

reactant: CCCC/C=C(\O)NCN
product: C=N.CCCC/C=C(/N)O
barrier: 276 ± 3 kJ/mol
reaction energy: +83 ± 3 kJ/mol

reactant: CCCC/C=C(\O)NCN
product: CCCC/[C-]=C(\O)[NH2+]CN
barrier: 313 ± 3 kJ/mol
reaction energy: +284 ± 3 kJ/mol

---

reactant: C[C@H]1N2CC[C@]12C
product: C=NC(C)C(=C)C
barrier: 184 ± 2 kJ/mol
reaction energy: -60 ± 2 kJ/mol

reactant: C[C@H]1N2CC[C@]12C
product: CCC1(C)N=C1C
barrier: 242 ± 9 kJ/mol
reaction energy: -29 ± 2 kJ/mol

reactant: C[C@H]1N2CC[C@]12C
product: C=C1CCNC1C
barrier: 266 ± 2 kJ/mol
reaction energy: -108 ± 2 kJ/mol

---

reactant: C/C(=N/N)OSC1=CC1C
product: C/C=C/[C]SO/C(C)=N\N
barrier: 72 ± 3 kJ/mol
reaction energy: -51 ± 3 kJ/mol